[1,5] hydrogen shift, calculated reaction energy and barrier (electronic energies, gas phase; closed-shell steps only; ±0.6 kcal/mol)

reaction energy, barrier in kcal/mol
OC1=C(C#CCF)CC1>>O=C1CCC1=C=CCF  -10.2  35.9
CC(Cl)/N=C/C1=NNCN1>>C/C(Cl)=N/C=C1/NCNN1  +7.0  77.0
CC(=O)OCCc1ccco1>>CC(=O)OC/C=C1/C=CCO1  +14.2  89.5
CC#C/C(N)=C(\C)N>>C=C=[C-]/C([NH3+])=C(\C)N  +60.5  67.5
C#C/C(C=N)=C(/Br)NC>>C=C=C(C=N)/C(Br)=N/C  -5.9  41.1